Calculated reactions, lowest barriers found (electronic energies, gas phase; products apart; machine-learned potential, ±0.6 kcal/mol)

Start: OBC1(Cl)CCN=N1
  OB[N+]1=C(Cl)CC[N-]1   reaction energy +6.1 kcal/mol   barrier 30.5 kcal/mol  ([1,2] shift of a group)
  Cl.OBC1=NN=CC1   reaction energy +5.4 kcal/mol   barrier 43.8 kcal/mol  (loss of hydrogen chloride)
  Cl.OBC1=CCN=N1   reaction energy +8.9 kcal/mol   barrier 50.1 kcal/mol  (loss of hydrogen chloride)
  OB1N2NCCC12Cl   reaction energy +17.2 kcal/mol   barrier 52.7 kcal/mol
  BO.ClC1=NN=CC1   reaction energy +27.5 kcal/mol   barrier 60.0 kcal/mol